Calculated start, saddle point and product (electronic energies, gas phase; machine-learned potential, ±0.016 eV)

C=C1OCC(C#CC)O1 → CC1=C=CCOC(=O)C1 ([3,3] sigmatropic shift)

Reactant (Å):
C 0.572 3.088 0.035
C -0.016 1.971 0.442
O 0.288 1.303 1.588
C -0.699 0.295 1.774
C -1.179 0.039 0.349
C -0.387 -0.966 -0.357
C 0.276 -1.797 -0.926
C 1.085 -2.787 -1.628
O -1.017 1.339 -0.233
H 0.300 3.513 -0.913
H 1.312 3.557 0.660
H -0.231 -0.567 2.237
H -1.509 0.679 2.395
H -2.238 -0.200 0.304
H 1.151 -2.540 -2.686
H 2.093 -2.817 -1.220
H 0.646 -3.779 -1.536

Transition state (Å), 1.58 eV above it:
C 0.073 -0.722 -1.585
C -0.566 -1.308 -0.514
O -1.731 -0.741 -0.067
C -1.638 -0.682 1.376
C -0.161 -0.674 1.689
C 0.548 0.357 1.099
C 0.821 0.875 -0.003
C 1.271 1.963 -0.877
O -0.004 -2.061 0.330
H -0.488 -0.084 -2.254
H 0.987 -1.177 -1.934
H -2.137 0.236 1.670
H -2.124 -1.546 1.822
H 0.237 -1.262 2.499
H 0.468 2.271 -1.545
H 1.570 2.818 -0.271
H 2.119 1.653 -1.483

Product (Å), at -0.46 eV:
C 0.429 -0.613 -1.245
C -0.550 -1.472 -0.474
O -1.597 -0.722 0.029
C -1.542 -0.604 1.458
C -0.132 -0.192 1.854
C 0.576 0.409 0.919
C 0.743 0.599 -0.375
C 1.028 1.910 -1.035
O -0.441 -2.644 -0.267
H -0.066 -0.248 -2.149
H 1.290 -1.206 -1.543
H -2.321 0.106 1.725
H -1.758 -1.569 1.919
H 0.286 -0.571 2.776
H 0.203 2.184 -1.694
H 1.166 2.698 -0.299
H 1.928 1.849 -1.649

Bond lengths, start to saddle to product (Å; atoms in order): C5–O9 1.43, 1.95, 3.26; C1–C7 4.99, 2.37, 1.52